Computed activation energies (electronic energies, gas phase; closed-shell steps only; machine-learned potential)

reaction, barrier (kcal/mol)
COC(/C=C/N)OC#N>>CO/C=C\C(N)N=C=O,4.6 ± 0.7
COC(/C=C/N)OC#N>>N=C1COC(/C=C/N)O1,87.6 ± 0.7
COC1(C)CCON1C>>CC1=CCON1C.CO,54.9 ± 0.6
COC1(C)CCON1C>>C=NC(C)(CCO)OC,57.0 ± 0.6
COC1(C)CCON1C>>C/N=C(\C)CCO.C=O,73.8 ± 0.6
COC1(C)CCON1C>>C=CC(C)(OC)N(C)O,88.2 ± 0.6
COC1(C)CCON1C>>CCN1OCCC1(C)O,104.4 ± 2.1
CCC1(O)N=NSC1(C)C>>CCC(=O)C(C)(C)SN=N,48.0 ± 0.7
CCC1(O)N=NSC1(C)C>>C=C.CC1(C)SNN=C1O,60.2 ± 0.7
CCC1(O)N=NSC1(C)C>>C/C=C1\N=NSC1(C)C.O,70.9 ± 0.7
CCC1(O)N=NSC1(C)C>>CC.CC1(C)SN=NC1=O,88.2 ± 0.7
CCC1(O)N=NSC1(C)C>>CCC1([O-])N=[NH+]SC1(C)C,90.9 ± 0.7
C[C@H]1C[C@H](N)CC1=O>>C=C(O)C(C)CC=N,50.8 ± 0.6
C[C@H]1C[C@H](N)CC1=O>>CC1CC=CC1=O.N,56.3 ± 0.6
C[C@H]1C[C@H](N)CC1=O>>C=C(N)CC(C)C=O,66.3 ± 0.6
C[C@H]1C[C@H](N)CC1=O>>CC1C=CCC1=O.N,74.1 ± 0.6
C[C@H]1C[C@H](N)CC1=O>>C[C@H]1C[C@H](N)C=C1O,77.4 ± 0.6
C[C@H]1C[C@H](N)CC1=O>>CC1=C(O)CC(N)C1,79.2 ± 0.6
C[C@H]1C[C@H](N)CC1=O>>C=CCC(N)CC=O,84.6 ± 0.6
C[C@H]1C[C@H](N)CC1=O>>C[C@H]1C[C@H]2C[C@]1(O)N2,91.5 ± 0.6
C[C@H]1C[C@H](N)CC1=O>>CCCC1CC(=O)N1,98.7 ± 0.6
C=C(C)OC(C)Cl>>C=COC(=C)C.Cl,43.8 ± 0.5
C=C(C)OC(C)Cl>>C=CCl.CC(C)=O,53.3 ± 0.5
C=C(C)OC(C)Cl>>C=C(C)Cl.CC=O,68.4 ± 0.5
C=C(C)OC(C)Cl>>C=C(C)O.C=CCl,74.0 ± 0.5
C=C(C)OC(C)Cl>>C=C(C)OCCCl,74.2 ± 0.5
C=C(C)OC(C)Cl>>C#CC.CC(O)Cl,81.2 ± 0.5
CO/C=C(/C)Cl>>C=C=COC.Cl,76.5 ± 0.4
CO/C=C(/C)Cl>>C=C(Cl)COC,77.2 ± 0.5
CO/C=C(/C)Cl>>CC(C)(Cl)C=O,79.2 ± 2.0
CO/C=C(/C)Cl>>C/C=C(\Cl)OC,86.7 ± 0.4
CCCC1=NC(=N)C1SC>>CCC/C(=C\SC)N=C=N,29.4 ± 0.7
CCCC1=NC(=N)C1SC>>C=S.CCCC1=CC(=N)N1,49.0 ± 0.7
CCCC1=NC(=N)C1SC>>CCCC#N.CSC=C=N,57.8 ± 0.8
CC[C@H]1[C@H](N)[C@H]1N=N>>CC[C@@H]1C=NN[C@H]1N,29.3 ± 0.6
CC[C@H]1[C@H](N)[C@H]1N=N>>CCC(C=N)/C=N/N,43.6 ± 0.6
CC[C@H]1[C@H](N)[C@H]1N=N>>CC[C@@H]1/C(=N/N)[C@H]1N,66.6 ± 0.6